Calculated barriers (gas phase, electronic energies; closed-shell steps only; from a machine-learned potential, ±2 kJ/mol)

{"reactant": "C#C[C@]1(O)CO[C@@H]1Cl", "reactions_kj_mol": [{"product": "C#CC(=C)O.O=CCl", "barrier": 242, "type": "retro-[2+2] cycloaddition"}, {"product": "C#CC(O)(C=O)CCl", "barrier": 296}, {"product": "C=C1O[C@]12CO[C@@H]2Cl", "barrier": 310}, {"product": "C#CC1=C(Cl)OC1.O", "barrier": 340, "type": "loss of water"}]}